Calculated start, saddle point and product (gas phase, electronic energies; from a machine-learned potential, ±0.02 eV)

CC(Br)CF → CC(F)CBr

11
reactant, positions in Å
C -1.1 -0.1 -0.5
C 0.3 -0.4 -0.3
Br 0.4 -2.2 0.6
C 1.0 0.5 0.6
F 1.0 1.8 -0.0
H -1.6 -0.8 -1.1
H -1.2 0.9 -1.0
H -1.7 0.0 0.4
H 0.8 -0.6 -1.2
H 0.5 0.7 1.6
H 2.1 0.2 0.7

11
transition state, 2.38 eV above the reactant
C -1.1 0.1 -0.6
C 0.3 -0.1 -0.4
Br 0.5 -2.2 0.8
C 1.0 0.1 0.8
F 0.9 1.7 -0.2
H -1.6 -0.8 -1.0
H -1.3 0.9 -1.2
H -1.6 0.3 0.4
H 0.9 -0.4 -1.3
H 0.5 0.4 1.7
H 2.1 0.0 0.8

11
product, -0.06 eV relative to the reactant
C -1.1 0.3 -0.6
C 0.4 0.3 -0.5
Br 0.7 -2.3 0.8
C 0.9 -0.3 0.8
F 0.8 1.6 -0.4
H -1.5 -0.8 -0.6
H -1.4 0.8 -1.5
H -1.5 0.8 0.3
H 0.9 -0.2 -1.3
H 0.4 0.1 1.7
H 2.0 -0.2 0.9

Bond lengths, start to saddle to product (Å; atoms in order): C2–Br3 1.95, 2.43, 2.85; C4–F5 1.39, 1.85, 2.32; C2–F5 2.35, 1.91, 1.40; Br3–C4 2.78, 2.36, 1.94


C=C=C(CS)C(C)ON → C=C[C@@]1([C@@H](C)ON)CS1

20
reactant, positions in Å
C -1.8 -1.7 -1.4
C -1.1 -0.8 -0.8
C -0.3 0.1 -0.2
C -0.9 1.3 0.5
S -2.6 1.2 0.9
C 1.2 -0.1 -0.1
C 1.9 1.1 -0.7
O 1.6 -0.2 1.2
N 1.1 -1.5 1.7
H -2.1 -1.6 -2.5
H -2.2 -2.5 -0.9
H -0.7 2.2 -0.1
H -0.3 1.5 1.4
H -3.1 0.9 -0.3
H 1.4 -1.0 -0.7
H 1.7 2.0 -0.1
H 3.0 0.8 -0.7
H 1.6 1.3 -1.7
H 1.9 -1.8 2.4
H 0.3 -1.3 2.3

20
transition state, 1.59 eV above the reactant
C -1.5 -1.5 -1.6
C -1.4 -0.4 -0.8
C -0.5 0.2 -0.0
C -1.0 1.3 0.9
S -2.8 1.3 0.8
C 1.0 -0.1 -0.1
C 1.7 0.9 -0.9
O 1.6 -0.1 1.2
N 1.0 -1.2 1.9
H -2.1 -1.5 -2.5
H -1.2 -2.4 -1.2
H -0.5 2.2 0.6
H -0.7 1.1 1.9
H -2.4 0.4 -0.7
H 1.1 -1.1 -0.6
H 1.6 1.9 -0.5
H 2.8 0.6 -1.0
H 1.3 0.9 -2.0
H 1.9 -1.8 2.2
H 0.7 -0.8 2.8

20
product, -0.67 eV relative to the reactant
C -1.0 -0.8 -2.2
C -1.3 0.2 -1.3
C -0.6 0.4 -0.0
C -0.7 1.8 0.5
S -1.9 0.6 1.3
C 0.6 -0.4 0.3
C 1.8 0.1 -0.5
O 1.0 -0.3 1.6
N 0.4 -1.3 2.4
H -1.6 -0.9 -3.1
H -0.3 -1.6 -2.0
H -1.2 2.5 -0.1
H 0.1 2.1 1.2
H -2.1 0.9 -1.6
H 0.4 -1.5 0.1
H 2.1 1.1 -0.2
H 2.6 -0.6 -0.4
H 1.5 0.1 -1.6
H 1.1 -1.6 3.1
H -0.4 -0.8 2.9

Bond lengths, start to saddle to product (Å; atoms in order): S5–H14 1.34, 1.80, 2.90; C2–H14 2.69, 1.22, 1.08; C3–S5 2.82, 2.67, 1.84


CC(=O)CC(C)Br.[OH-] → C=C([O-])CC(C)Br.O (hydrogen transfer between molecules)

18
reactant, positions in Å
C 0.9 -0.9 1.4
C 1.1 -0.4 0.1
Br 3.1 -0.5 -0.4
C 0.8 1.1 -0.1
C -0.7 1.3 0.2
C -1.7 0.9 -0.9
O -1.1 1.8 1.3
H -0.2 -0.9 1.6
H 1.4 -0.4 2.2
H 1.2 -2.0 1.5
H 0.6 -1.0 -0.7
H 1.0 1.4 -1.1
H 1.3 1.7 0.7
H -2.7 1.2 -0.6
H -1.6 -0.2 -1.0
H -1.4 1.4 -1.8
O -1.0 -1.9 -1.1
H -1.3 -2.6 -1.7

18
transition state, 0.06 eV above the reactant
C 1.0 -0.9 1.5
C 1.2 -0.4 0.1
Br 3.1 -0.5 -0.4
C 0.8 1.1 -0.1
C -0.7 1.3 0.2
C -1.6 0.9 -0.9
O -1.1 1.6 1.3
H -0.1 -0.9 1.7
H 1.5 -0.3 2.2
H 1.3 -1.9 1.5
H 0.7 -1.0 -0.6
H 1.0 1.4 -1.1
H 1.3 1.7 0.6
H -2.7 1.1 -0.7
H -1.5 -0.4 -1.0
H -1.3 1.2 -1.9
O -1.2 -1.8 -1.1
H -1.8 -2.2 -1.7

18
product, -0.50 eV relative to the reactant
C 1.1 -0.8 1.5
C 1.3 -0.3 0.1
Br 3.2 -0.4 -0.4
C 0.8 1.1 -0.1
C -0.8 1.2 0.1
C -1.6 1.1 -1.0
O -1.1 1.4 1.3
H 0.0 -0.7 1.7
H 1.6 -0.2 2.2
H 1.4 -1.8 1.5
H 0.8 -0.9 -0.7
H 1.0 1.5 -1.2
H 1.3 1.8 0.6
H -2.6 1.2 -0.9
H -1.5 -1.0 -0.8
H -1.2 1.1 -2.0
O -1.6 -2.0 -0.9
H -2.3 -2.1 -1.6

Changing bonds at start, saddle and product (Å; atoms numbered as listed): C6–H15 1.12, 1.26, 2.06; H15–O17 1.80, 1.41, 0.98